Loss of water: 23 computed examples (electronic energies, gas phase; products apart, ions in contact; closed-shell steps only; ±0.6 kcal/mol)

barrier, reaction energy in kcal/mol
C[C@H]1CC[C@H](C)C1(O)S>>C[C@H]1CC[C@H](C)C1=S.O  39.5  7.7
CS(=O)C(O)[CH-]C#N>>CS([O-])=C=CC#N.O  36.3  8.2
CC[C@](N)(Cl)[C@@H](Br)C(=O)O>>CCC(N)(Cl)C(Br)=C=O.O  82.7  38.4
CC(C)(Br)CN(O)CF>>CC(C)(Br)/C=N/CF.O  61.9  -24.9
C[C@H](O)[C@H](NCBr)[C@@H](O)CO>>CC(O)/C(=C\CO)NCBr.O  75.8  9.4
C=C(CCC(C)(O)F)NCO>>C=C(C/C=C(/C)F)NCO.O  77.4  22.4
OCC1(O)N[SiH2]CC1(Cl)Cl>>O.OCC1=N[SiH2]CC1(Cl)Cl  57.9  16.3
C/C=C(/CCCl)[C@H]1C[C@@]1(C)O>>C/C=C(/CCCl)C1C=C1C.O  81.9  36.8
C/C=C/C=C/C(N)O>>C/C=C/C=C=CN.O  68.2  28.0
C=CC(=O)COCC(C)O>>C=CC(=O)CO/C=C/C.O  77.5  14.0
CC(N)PCC(=O)O>>CC(N)PC=C=O.O  75.4  31.7
CC1(O)NNC=C=C1F>>CC1=NNC=C=C1F.O  49.0  -12.4
N=C(O)C(=O)OCO>>N=C1OCOC1=O.O  68.3  11.7
CCC(CN)C(O)(O)O>>CCC(CN)C(=O)O.O  44.4  1.4
C=C(O)N/C(C)=C/C>>C=C=N/C(C)=C/C.O  59.7  19.6
OC1=NCC1CSS>>C1N=C2SSCC12.O  58.1  15.7
CC1=CC(Br)(PCO)N=C1C>>C=PC1(Br)C=C(C)C(C)=N1.O  43.0  10.7
O[C@H]1COCN[C@@H]1C=S>>O.S=CC1C=COCN1  79.8  12.8
CC(=N)C(O)(S)SCN>>CC(=N)C(=S)SCN.O  34.9  7.0
CCC(O)(O)C(C)N=O>>CC/C(O)=C(/C)N=O.O  58.5  9.3
CCN(C#C[SiH3])NPCO>>C=PNN(C#C[SiH3])CC.O  52.9  6.8
CC(C)OCC(N)O>>CC(C)OCC=N.O  56.5  16.0
OC1(CBr)CCCCS1>>Br/C=C1/CCCCS1.O  68.1  17.2